Loss of methane, calculated (gas phase, electronic energies; products apart; closed-shell steps only; from a machine-learned potential, ±0.8 kcal/mol)

(reaction energy; kcal/mol)
CNC(C)(NC)C(C)(C)F | C.C/N=C(\NC)C(C)(C)F | 5.3
CC#Cc1cc(COC)[nH]n1 | C.CC#Cc1cc(C=O)[nH]n1 | -4.0
C=C(C)c1cc(NC(C)=O)n[nH]1 | C.C=C(C)c1cc(N=C=O)n[nH]1 | 16.9
CCC(N)C(C)(C)OC | C.CC/C(N)=C(\C)OC | 15.5
CN[C@@]1(C)OPSC[C@@H]1C=S | C.C/N=C1\OPSCC1C=S | 12.1
C[C@@H]1CC(S)=C(S)C[C@@]1(C)S | C.CC1CC(S)=C(S)CC1=S | 17.6
CC(=O)Nc1ccn[nH]1 | C.O=C=Nc1ccn[nH]1 | 18.4
COCc1cc(-c2ccc(C#N)cc2)n[nH]1 | C.N#Cc1ccc(-c2cc(C=O)[nH]n2)cc1 | -3.3
COc1cc([Si](C)(C)C)[nH]n1 | C.C=[Si](C)c1cc(OC)n[nH]1 | 51.3
CCc1cc(NC(C)=O)[nH]n1 | C.CCc1cc(N=C=O)[nH]n1 | 18.2
CCC(N)(O[SiH3])C(C)(C)N | C.CCC(N)(O[SiH3])C(C)=N | 13.5
CC(C)C(C)(N)OCCl | C.CC(C)C(=N)OCCl | 9.9
CC(=O)Nc1cc(CC(=O)O)[nH]n1 | C.O=C=Nc1cc(CC(=O)O)[nH]n1 | 16.9